Calculated reactions, lowest barriers found (electronic energies, gas phase; products apart; closed-shell steps only; from a machine-learned potential)

{
 "reactant": "CC/C=C(/C)COC(C)O",
 "reactions_kcal_mol": [
  {
   "product": "CC/C=C(/C)CO.CC=O",
   "barrier": 46,
   "reaction_energy": 16,
   "error": 1,
   "type": "loss of acetaldehyde"
  },
  {
   "product": "C=C(C)CCC.CC(=O)O",
   "barrier": 48,
   "reaction_energy": -13,
   "error": 1,
   "type": "loss of acetic acid"
  },
  {
   "product": "CCC[C@]1(C)CO[C@@H](C)O1",
   "barrier": 59,
   "reaction_energy": -11,
   "error": 1
  },
  {
   "product": "C=COC/C(C)=C\\CC.O",
   "barrier": 68,
   "reaction_energy": 20,
   "error": 1,
   "type": "loss of water"
  },
  {
   "product": "C=C(C)/C=C/C.CC(O)O",
   "barrier": 70,
   "reaction_energy": 10,
   "error": 1
  },
  {
   "product": "C.C=C/C(C)=C\\OC(C)O",
   "barrier": 84,
   "reaction_energy": 15,
   "error": 2,
   "type": "loss of methane"
  },
  {
   "product": "CCC[C@]1(C)CO[C@]1(C)O",
   "barrier": 95,
   "reaction_energy": -2,
   "error": 1
  },
  {
   "product": "CC[C@H]1C[C@H](O)OC[C@H]1C",
   "barrier": 108,
   "reaction_energy": -18,
   "error": 1
  }
 ]
}


{
 "reactant": "CC/C(OC)=C(/C)CO",
 "reactions_kcal_mol": [
  {
   "product": "C=C(C)C(O)(CC)OC",
   "barrier": 58,
   "reaction_energy": -11,
   "error": 1,
   "type": "[1,3] shift of a group"
  },
  {
   "product": "C=C(C)/C(=C/C)OC.O",
   "barrier": 66,
   "reaction_energy": 6,
   "error": 1,
   "type": "loss of water"
  },
  {
   "product": "CC[C@H](OC)[C@]1(C)CO1",
   "barrier": 71,
   "reaction_energy": 7,
   "error": 1
  },
  {
   "product": "CC=C=C(C)CO.CO",
   "barrier": 79,
   "reaction_energy": 27,
   "error": 1,
   "type": "loss of methanol"
  },
  {
   "product": "COC1(C(C)CO)CC1",
   "barrier": 80,
   "reaction_energy": 7,
   "error": 1
  },
  {
   "product": "C.C=C(OC)/C(C)=C/O",
   "barrier": 82,
   "reaction_energy": 9,
   "error": 2,
   "type": "loss of methane"
  }
 ]
}


{
 "reactant": "CC1C/C(=N\\N)CO1",
 "reactions_kcal_mol": [
  {
   "product": "CC(=O)C/C(C)=N\\N",
   "barrier": 76,
   "reaction_energy": -8,
   "error": 2
  },
  {
   "product": "C=C(CC(C)=O)NN",
   "barrier": 80,
   "reaction_energy": 3,
   "error": 2
  },
  {
   "product": "CCC/C(C=O)=N\\N",
   "barrier": 88,
   "reaction_energy": -4,
   "error": 2
  }
 ]
}


{
 "reactant": "CCC(ON)OC=S",
 "reactions_kcal_mol": [
  {
   "product": "CC[C@H]1O[NH2+][C@@H]([S-])O1",
   "barrier": 17,
   "reaction_energy": 16,
   "error": 1,
   "type": "ring closure (ring of 5)"
  },
  {
   "product": "C/C=C\\ON.O=CS",
   "barrier": 33,
   "reaction_energy": 18,
   "error": 1
  }
 ]
}